Loss of carbon monoxide, calculated reaction energy and barrier (gas phase, no zero-point energy; products apart; closed-shell steps only; ±0.6 kcal/mol)

(reaction energy, barrier; kcal/mol)
- CC1(C(=O)Br)NS1 → CC(=N)SBr.[C-]#[O+]: -11.3, 42.6
- CC(C=O)C(=S)C=S → C/C=C(/S)C=S.[C-]#[O+]: -1.2, 34.7
- CC(C=O)C(=S)C=S → C/C=C(\S)C=S.[C-]#[O+]: -2.1, 32.1
- CC(S)C=C=C=O → CC1C=CS1.[C-]#[O+]: -11.8, 46.2
- CC(C)(F)[C@H](C=O)[C@H]1CCN1 → CCN/C=C/C(C)(C)F.[C-]#[O+]: -9.0, 76.6